Calculated reaction energies (gas phase, no zero-point energy; products apart; from a machine-learned potential, ±0.6 kcal/mol)

product, reaction energy (kcal/mol)

From NC(=O)[C@@H]1N[SiH2][C@H](O)N1
NC(=O)C(N)N[SiH2]C=O	2.2
N=C(O)[C@@H]1N[SiH2][C@H](O)N1	14.4
NC(=O)C1NC=[SiH]N1.O	37.8
N[SiH2]C(O)/N=C/C(N)=O	2.6